Lowest calculated barriers found (electronic energies, gas phase; products apart, ions in contact; closed-shell steps only)

From C/C(S)=C(\Cl)C#N
1. CC(=S)C(Cl)=C=N; barrier 39.9 ± 0.5 kcal/mol; reaction energy +21.5 ± 0.5 kcal/mol  ([1,5] hydrogen shift)
2. C/C(Cl)=C(\S)C#N; barrier 81.6 ± 0.7 kcal/mol; reaction energy +0.3 ± 0.5 kcal/mol
3. C=C(S)C(Cl)=C=N; barrier 94.5 ± 0.5 kcal/mol; reaction energy +28.1 ± 0.5 kcal/mol  ([1,5] hydrogen shift)

* * *

From N#C[C@]1(F)O[C@H]1S
1. N#CC(O)(F)C=S; barrier 30.1 ± 0.5 kcal/mol; reaction energy -15.0 ± 0.5 kcal/mol

* * *

From CC(=C=C(C)[SiH](C)CS)CO
1. C=O.CC#C[C@H](C)[Si@H](C)CS; barrier 43.9 ± 0.8 kcal/mol; reaction energy +22.9 ± 0.8 kcal/mol  (loss of formaldehyde)
2. C/C(=C\[C@]1(C)CO1)[Si@@H](C)CS; barrier 71.1 ± 0.8 kcal/mol; reaction energy +2.4 ± 0.8 kcal/mol
3. C=O.CC=C=C(C)[SiH](C)CS; barrier 72.6 ± 0.8 kcal/mol; reaction energy +20.8 ± 0.8 kcal/mol  (loss of formaldehyde)

* * *

From COCOC([O-])(O)OC
1. COC(=O)[O-].COCO; barrier 4.8 ± 0.4 kcal/mol; reaction energy -31.3 ± 0.4 kcal/mol
2. C=O.CO.COC(=O)[O-]; barrier 74.3 ± 0.4 kcal/mol; reaction energy -15.9 ± 0.4 kcal/mol

* * *

From C=NC(=O)/C(C)=N/CC
1. CC[N+]1=C(C)C([O-])=NC1; barrier 11.2 ± 0.6 kcal/mol; reaction energy -4.0 ± 0.6 kcal/mol  (ring closure (ring of 5))

* * *

From CC[C@H](OC)[C@H](C)S
1. C/C=C/C(C)S.CO; barrier 70.6 ± 0.6 kcal/mol; reaction energy +16.2 ± 0.6 kcal/mol  (loss of methanol)
2. C=CC(CC)OC.S; barrier 71.8 ± 0.6 kcal/mol; reaction energy +22.0 ± 0.6 kcal/mol  (loss of hydrogen sulfide)
3. CC=S.CCCOC; barrier 107.3 ± 0.6 kcal/mol; reaction energy +24.2 ± 0.6 kcal/mol

* * *

From CN[C@]1(C)C[C@H](CS)C[C@@H]1S
1. CN[C@@]1(C)C=C[C@@H](CS)C1.S; barrier 66.9 ± 0.8 kcal/mol; reaction energy +21.7 ± 0.8 kcal/mol  (loss of hydrogen sulfide)
2. CN[C@H](C)C[C@H](CS)CC=S; barrier 68.5 ± 0.8 kcal/mol; reaction energy +20.8 ± 0.8 kcal/mol
3. C[NH2+][C@]1(C)[CH-][C@H](CS)C[C@@H]1S; barrier 73.6 ± 0.8 kcal/mol; reaction energy +65.1 ± 0.8 kcal/mol  ([1,3] hydrogen shift)
4. CN[C@@](C)(C=S)C[C@@H](C)CS; barrier 83.8 ± 0.8 kcal/mol; reaction energy +18.2 ± 0.8 kcal/mol
5. C/N=C(\C)[C@@H](S)C[C@H](C)CS; barrier 96.8 ± 0.8 kcal/mol; reaction energy +10.6 ± 0.8 kcal/mol
6. C/N=C(/C)CC(CS)CCS; barrier 98.7 ± 0.8 kcal/mol; reaction energy +13.5 ± 0.8 kcal/mol

* * *

From N[C@]1(S)C[C@@H]2C[C@H]1CN2
1. [NH3+][C@]1([S-])C[C@@H]2C[C@H]1CN2; barrier 31.3 ± 0.6 kcal/mol; reaction energy +21.3 ± 0.6 kcal/mol  ([1,3] hydrogen shift)
2. N=C1C[C@@H]2C[C@H]1CN2.S; barrier 34.9 ± 0.6 kcal/mol; reaction energy +14.9 ± 0.6 kcal/mol  (loss of hydrogen sulfide)
3. NC[C@@H]1CC=C[C@]1(N)S; barrier 65.8 ± 0.6 kcal/mol; reaction energy +5.5 ± 0.6 kcal/mol
4. N.SC1=C[C@@H]2C[C@H]1CN2; barrier 71.7 ± 0.6 kcal/mol; reaction energy +19.2 ± 0.6 kcal/mol  (loss of ammonia)
5. N=C(S)CC1CCCN1; barrier 96.3 ± 0.6 kcal/mol; reaction energy +4.1 ± 0.6 kcal/mol

* * *

From C#CCC(=C=O)ON
1. C=C=COC#CON; barrier 61.6 ± 0.6 kcal/mol; reaction energy +46.4 ± 0.6 kcal/mol  ([3,3] sigmatropic shift)

* * *

From C/C(=C/N(C)P)C(C)S
1. C[C@H]1S[C@@]1(C)CN(C)P; barrier 57.7 ± 0.6 kcal/mol; reaction energy -2.5 ± 0.6 kcal/mol

* * *

From C=CC(C)(CC)OC(=N)SC
1. CC/C(C)=C\CNC(=O)SC; barrier 34.5 ± 0.8 kcal/mol; reaction energy -20.5 ± 0.8 kcal/mol  ([3,3] sigmatropic shift)
2. C/C=C(/C)OC(=N)SC.C=C; barrier 61.2 ± 0.8 kcal/mol; reaction energy +23.3 ± 0.8 kcal/mol  (loss of ethylene)
3. C/C=C(\C)OC(=N)SC.C=C; barrier 62.4 ± 0.8 kcal/mol; reaction energy +24.8 ± 0.8 kcal/mol  (loss of ethylene)

* * *

From CCOC(O)(CC)N(C)N
1. CCC(=O)N(C)N.CCO; barrier 39.5 ± 0.7 kcal/mol; reaction energy -2.6 ± 0.7 kcal/mol  (loss of ethanol)
2. CCC(=O)O.CCN(C)N; barrier 60.0 ± 0.7 kcal/mol; reaction energy -7.7 ± 0.7 kcal/mol
3. CC.CCOC(=O)N(C)N; barrier 76.5 ± 0.7 kcal/mol; reaction energy -10.7 ± 0.7 kcal/mol  (loss of ethane)
4. CCO/C(CC)=N/N.CO; barrier 93.6 ± 0.7 kcal/mol; reaction energy +14.0 ± 0.7 kcal/mol  (loss of methanol)
5. C=NC(O)(CC)OCC.N; barrier 108.9 ± 0.7 kcal/mol; reaction energy -9.5 ± 0.7 kcal/mol  (loss of ammonia)